Computed reactions, easiest found (gas phase, electronic energies; reactants and products apart; closed-shell steps only; ±0.6 kcal/mol)

**CN/C=C(/N)S.[O-]B1COC1=[SH+]**
- CN/C=C(/N)[SH+][B-]1(C(=O)S)CO1: reaction energy -28.3 kcal/mol, barrier 16.5 kcal/mol

**CC(C#N)C#N.COC(C)F**
- CC(=C=N)C#N.COC(C)F: reaction energy +18.7 kcal/mol, barrier 47.4 kcal/mol

**C=CC[C@@H](C)[C@@H](C)[SiH2]Cl**
- C[C@@H]1CCC[Si@@H](Cl)[C@@H]1C: reaction energy -30.5 kcal/mol, barrier 48.6 kcal/mol
- C=CC.C=CC(C)[SiH2]Cl: reaction energy +21.1 kcal/mol, barrier 60.6 kcal/mol

**CC(=N)/C(N)=N\OCBr**
- CC1(Br)NCON=C1N: reaction energy -9.6 kcal/mol, barrier 44.0 kcal/mol
- CC(=N)C(=N)NOCBr: reaction energy +7.8 kcal/mol, barrier 50.2 kcal/mol
- CC(=N)OCBr.N#CN: reaction energy -21.1 kcal/mol, barrier 66.0 kcal/mol

**CCON=C=O.FC1CNSC1**
- CCON1SNCC(F)CC1=O: reaction energy -24.2 kcal/mol, barrier 57.2 kcal/mol

**C=C(C)/C(=C/Cl)C(C)F**
- CC1=C([C@@H](C)F)[C@@H](Cl)C1: reaction energy -0.5 kcal/mol, barrier 34.4 kcal/mol
- C=C/C(=C\Cl)C(=C)C.F: reaction energy +9.3 kcal/mol, barrier 57.1 kcal/mol
- C=CF.CC(C)=C=CCl: reaction energy +37.1 kcal/mol, barrier 71.6 kcal/mol